Isomers by computed energy, kJ/mol (electronic energies, gas phase; best shapes found; ±3 kJ/mol)

| isomer | energy |
|---|---|
| CC(=O)O/C=C/C=[O+]/C(C)=O | 0 |
| C=C(O)O/C=C/C=[O+]/C(C)=O | 89 |
| CC(=O)OC=C=C[OH+]C(C)=O | 200 |

| isomer | energy |
|---|---|
| CC1=C(F)C(C)[SiH2]N1C | 0 |
| CC1=[N+](C)[SiH-][C@H](C)[C@@H]1F | 86 |
| C/N=C(C)/C(F)=C(/C)[SiH3] | 99 |
| C=N/C(C)=C(/F)C(C)[SiH3] | 114 |
| C=C1[C-](F)C(C)[SiH2][NH+]1C | 245 |

| isomer | energy |
|---|---|
| COCCC1(O)CCCN1 | 0 |
| COCCC(=O)CCCN | 21 |
| CCC/N=C(\O)CCOC | 26 |
| C=NC(O)(CC)CCOC | 47 |
| COCCC1(O)[CH-]CC[NH2+]1 | 265 |

| isomer | energy |
|---|---|
| O=C1CC[Si@H](Br)[C@@H]1Cl | 0 |
| O=C1CCC1(Br)[SiH2]Cl | 71 |
| Cl/C(Br)=C1/CC[SiH2]O1 | 103 |
| O=C1CC[SiH2]C1(Cl)Br | 160 |
| OC1=CC[SiH2]C1(Cl)Br | 182 |

| isomer | energy |
|---|---|
| CC1(C)OC(CC(=O)F)=CP1 | 0 |
| C=C(C)PCC(=O)CC(=O)F | 31 |
| CC(C)=[PH]=CC(=O)CC(=O)F | 135 |
| CC1(C)[OH+]C(CC(=O)F)=C[P-]1 | 235 |

| isomer | energy |
|---|---|
| C=C1C(=N)COCC1C | 0 |
| C=CC1COCC(=N)C1 | 11 |
| C[C@@]12C[C@@H]1COCC2=N | 19 |
| C=C1[C@H]2COC[C@]1(N)C2 | 60 |
| C=C1C(=N)CC1COC | 105 |
| C=C=C(N)COCC=C | 165 |
| C#CC1COC[C-]([NH3+])C1 | 324 |

| isomer | energy |
|---|---|
| CNCC(=O)COC | 0 |
| CNC/C(O)=C\OC | 34 |
| CNCC1(O)COC1 | 37 |
| CN/C=C(/O)COC | 40 |

| isomer | energy |
|---|---|
| CO/C=N/C(F)=C/N | 0 |
| COC/N=C(\F)C=N | 33 |
| COCNC(F)=C=N | 142 |

| isomer | energy |
|---|---|
| C=C1NCC(N)C(=N)N1 | 0 |
| C=C(N)NCC(N)C#N | 34 |
| C=C(NC)NC(=N)C=N | 75 |
| C=NC(=C)NC(=N)CN | 88 |
| C=C=NCC(N)C(=N)N | 92 |
| CC1=[NH+]C([NH-])=C(N)CN1 | 120 |

| isomer | energy |
|---|---|
| C[C@H]1C[C@](F)(OCl)[C@](C)(S)O1 | 0 |
| CC(=S)[C@](F)(C[C@H](C)O)OCl | 45 |
| C=C(S)[C@](F)(C[C@H](C)O)OCl | 67 |